Lowest calculated barriers found (electronic energies, gas phase; products apart; ±0.5 kcal/mol)

FC1(Cl)CCCC1
→ Cl.FC1=CCCC1: ΔE = 19.9 kcal/mol; Ea = 50.7 kcal/mol
→ ClC1=CCCC1.F: ΔE = 14.1 kcal/mol; Ea = 60.4 kcal/mol
→ F[C@@H]1CCC[C@@H]1Cl: ΔE = 3.2 kcal/mol; Ea = 71.4 kcal/mol
→ FC1(CCl)CCC1: ΔE = 18.6 kcal/mol; Ea = 82.0 kcal/mol
→ Cl[C@@]12CC[C@@H]1C2.F: ΔE = 44.0 kcal/mol; Ea = 92.5 kcal/mol
→ C=C(F)CCCCl: ΔE = 16.2 kcal/mol; Ea = 99.5 kcal/mol

C/C=N/C(Cl)CO
→ C/C=N/C=C/O.Cl: ΔE = 17.1 kcal/mol; Ea = 42.8 kcal/mol
→ C/C=N/CC=O.Cl: ΔE = 13.1 kcal/mol; Ea = 53.5 kcal/mol
→ C=O.CC/N=C\Cl: ΔE = 23.1 kcal/mol; Ea = 55.6 kcal/mol
→ C=O.CC/N=C/Cl: ΔE = 25.5 kcal/mol; Ea = 57.8 kcal/mol
→ C=CNC(Cl)CO: ΔE = 4.7 kcal/mol; Ea = 71.6 kcal/mol
→ C=C(Cl)/N=C/C.O: ΔE = 11.9 kcal/mol; Ea = 71.7 kcal/mol